Isomers, calculated energies in kJ/mol (electronic energies, gas phase; best shapes found; from a machine-learned potential, ±3 kJ/mol)

| isomer | energy |
|---|---|
| CC(=O)C(=O)C1(Cl)SC1(C)C | 0 |
| C=C(C)S/C(Cl)=C(\O)C(C)=O | 35 |
| C=C(C)C(S)(Cl)C(=O)C(C)=O | 35 |
| CC(=O)/C([O-])=C(/Cl)[S+]=C(C)C | 123 |

| isomer | energy |
|---|---|
| C=C1CC(C)NS1 | 0 |
| C=C(C)S/N=C/C | 42 |
| CC1=S=NC(C)C1 | 75 |

| isomer | energy |
|---|---|
| O=C(/N=C\O)N([SiH3])CC=S | 0 |
| O=C(/N=C/O)N([SiH3])CC=S | 19 |
| O=C1N([SiH3])C=CSN1CO | 27 |

| isomer | energy |
|---|---|
| CC1=C(Br)C(C)(O)SC1 | 0 |
| C/C(O)=C(Br)\C(C)=C\S | 60 |
| C/C(O)=C(/Br)C1(C)CS1 | 60 |
| C=C(C)/C(Br)=C(/O)CS | 74 |
| C=C(O)/C(Br)=C(/C)CS | 93 |

| isomer | energy |
|---|---|
| C=C[C@H](C)[C@H](C)C(=O)NCN | 0 |
| CC1=C(NCN)OCCC1C | 49 |
| CC(=C=NCN)C(C)CCO | 142 |

| isomer | energy |
|---|---|
| CC1CCC(=S)CS1 | 0 |
| CC1CCC(S)=CS1 | 2 |
| C[C@H]1CC[C@@H]2S[C@@H]2S1 | 19 |
| C/C=C/C/C(S)=C\S | 95 |
| C/C=C/CC(S)C=S | 100 |
| C=CCCC(S)C=S | 109 |
| CC1CC=C([SH2+])[CH-]S1 | 341 |